Isomers, calculated energies in kcal/mol (gas phase, no zero-point energy; best shapes found; ±0.5 kcal/mol)

C/C=N/C=C/F < C[C@H]1N=C[C@@H]1F < C=CN/C=C/F
0.0, 7.7, 8.1

CC(O)CC(=O)/N=C/N=O < CC(O)CC(=O)N1C=NO1 < CC(O)/C=C(\O)N1C=NO1
0.0, 19.1, 37.1

NC1COC(=O)C1 < CC(=O)OCC=N < COC(=O)CC=N < O=C1CC(CO)N1 < NC(C=O)CC=O < NC1C=C(O)OC1 < NC(C=C=O)CO < C=C(O)OCC=N < O[C@]12C[C@H](CO1)N2
0.0, 10.8, 12.3, 14.8, 22.1, 22.8, 31.9, 37.2, 38.3

C=NCNC(N)=O < C=NC/N=C(/N)O < C=[N+](C)/N=C(/N)[O-] < CN1CN1C(N)=O < CN1CN1C(=N)O < CN1[CH-]/[N+]1=C(/N)O
0.0, 12.6, 29.8, 34.5, 49.1, 99.9

COC1=C(S)BNC1 < C[SH+]C1=[BH-]NCC1=O < COC1=CN[BH2-]C1=[SH+] < B=NC/C(=C/S)OC < COC1=C2S[BH-]2[NH2+]C1
0.0, 10.5, 21.1, 33.0, 48.6

O=C1CC(F)CO1 < C=C(F)CC(=O)O < C=CCOC(=O)F < OC1=CC(F)CO1 < O=CCC(F)C=O < O=C=CC(F)CO
0.0, 6.1, 11.5, 20.2, 23.2, 29.8